Computed reactions and their energies (gas phase, electronic energies; reactants and products apart; closed-shell steps only)

reactant: C1C[C:1]2=[C:2](O1)S2.O[SiH]1C([CH3:3])=[CH:4]1
product: O[Si@H]1C(=[CH2:3])[C@H:4]1[C@@:2]12OCC[C@@H:1]1S2
bonds: broken C3-H5; formed C1-H5, C2-C4
reaction energy: -80.1 ± 0.8 kcal/mol

reactant: C1C[C:1]2=[C:2](O1)S2.C[C:3]1=[CH:4][SiH]1O
product: C[C@:3]12[Si@H](O)[C@H:4]1[C@@:1]13CCO[C@:2]12S3
bonds: formed C1-C4, C2-C3
reaction energy: -72.8 ± 0.8 kcal/mol

* * *

reactant: CC1=C(C)[CH2:3]SC[CH:1]1[OH:2]
product: CC1=[CH:1]CS[CH:3]=C1C.[OH2:2]
bonds: broken C1-O2, C3-H4; formed O2-H4
reaction energy: 8.9 ± 0.6 kcal/mol

reactant: CC1=C(C)[CH:1]([OH:2])[CH2:3]SC1
product: CC1=C(C)[CH:1]=[CH:3]SC1.[OH2:2]
bonds: broken C1-O2, C3-H4; formed O2-H4
reaction energy: 9.3 ± 0.6 kcal/mol

reactant: CC1=C(C)[CH2:3][S:2][CH2:1]C1O
product: C/C(=C(\C)[CH:3]=[S:2])C(O)[CH3:1]
bonds: broken C1-S2, C3-H4; formed C1-H4
reaction energy: 15.8 ± 0.6 kcal/mol

reactant: CC1=C([CH3:1])CSC[CH:2]1[OH:3]
product: CC1=[CH:2]CSCC1=[CH2:1].[OH2:3]
bonds: broken C1-H4, C2-O3; formed O3-H4
reaction energy: 11.9 ± 0.6 kcal/mol

reactant: CC1=C(C)[CH:1]([OH:2])[CH2:3]SC1
product: C/C(CS[CH3:3])=C(\C)[CH:1]=[O:2]
bonds: broken C1-C3, O2-H4; formed C3-H4
reaction energy: 9.4 ± 0.6 kcal/mol

* * *

reactant: CO[C:1](Cc1ccco1)([OH:2])[CH2:3]N
product: CO/[C:1](Cc1ccco1)=[CH:3]\N.[OH2:2]
bonds: broken C1-O2, C3-H4; formed O2-H4
reaction energy: 17.2 ± 0.8 kcal/mol

reactant: CO[C:1](CN)([OH:2])[CH2:3]c1ccco1
product: CO[C:1](CN)=[O:2].c1coc([CH3:3])c1
bonds: broken C1-C3, O2-H4; formed C3-H4
reaction energy: -2.5 ± 0.8 kcal/mol

reactant: COC(O)(CN)C[c:1]1[cH:2]cc[o:3]1
product: COC(O)(CN)C[CH:1]=[C:2]=CC=[O:3]
bonds: broken C1-O3, C2-H4; formed C1-H4
reaction energy: 28.4 ± 0.9 kcal/mol

* * *

reactant: CC1CC(=O)/[C:1]1=[CH:2]/[SiH3:3]
product: C[C@@H]1CC(=O)[C@:1]12[CH2:2][SiH2:3]2
bonds: broken Si3-H4; formed C1-Si3, C2-H4
reaction energy: 5.7 ± 0.6 kcal/mol

reactant: [SiH3]/C=[C:4]1/C(=[O:3])C[CH:2]1[CH3:1]
product: [SiH3]C=[C:4]=C(C[CH:2]=[CH2:1])[OH:3]
bonds: broken C1-H5, C2-C4; formed O3-H5
reaction energy: 24.3 ± 0.6 kcal/mol

reactant: CC1CC(=[O:1])/C1=C/[SiH3:2]
product: CC1CC([OH:1])=C1C=[SiH2:2]
bonds: broken Si2-H3; formed O1-H3
reaction energy: 26.2 ± 0.6 kcal/mol

reactant: O=C1C[CH:2]([CH3:1])/C1=C\[SiH3:3]
product: O=C1C[CH:2]=C1C=[SiH2:3].[CH4:1]
bonds: broken C1-C2, Si3-H4; formed C1-H4
reaction energy: 37.4 ± 0.6 kcal/mol

reactant: C[CH:1]1C[C:2](=O)/[C:3]1=C/[SiH3]
product: C[C:1](C[CH:2]=O)=[C:3]=C[SiH3]
bonds: broken C1-H4, C2-C3; formed C2-H4
reaction energy: 11.8 ± 0.6 kcal/mol

* * *

reactant: CC1NN([CH3:2])/C(=[CH:1]\C)O1
product: CC1N[N+]([CH2-:2])=C([CH2:1]C)O1
bonds: broken C2-H3; formed C1-H3
reaction energy: 34.5 ± 0.6 kcal/mol

reactant: C/C=C1/O[CH:1]([CH3:2])[NH:3]N1C
product: C/C=C(/O[CH:1]=[CH2:2])N(C)[NH2:3]
bonds: broken C1-N3, C2-H4; formed N3-H4
reaction energy: 25.8 ± 0.6 kcal/mol

* * *

reactant: CC[CH:1](C1=[CH:4]C1)[CH2:2][OH:3]
product: CC[CH:1]=C1C[CH2:4]1.[CH2:2]=[O:3]
bonds: broken C1-C2, O3-H5; formed C4-H5
reaction energy: 5.7 ± 0.3 kcal/mol

reactant: CC[CH:1](C1=CC1)[CH2:2][OH:3]
product: CC[CH2:1]C1=CC1.[CH2:2]=[O:3]
bonds: broken C1-C2, O3-H4; formed C1-H4
reaction energy: 19.2 ± 0.3 kcal/mol

* * *

reactant: C[CH:2](C(C#N)=[CH2:1])[CH2:3][CH3:4]
product: C/[CH:2]=C(/C#N)[CH3:1].[CH2:3]=[CH2:4]
bonds: broken C2-C3, C4-H5; formed C1-H5
reaction energy: 25.3 ± 0.6 kcal/mol

reactant: C=[C:1](C(C)CC)[C:2]#[N:3]
product: C=[C:1](C(C)CC)[N+:3]#[C-:2]
bonds: broken C1-C2; formed C1-N3
reaction energy: 22.2 ± 0.6 kcal/mol

reactant: CCC([C:2](C#N)=[CH2:1])[CH3:3]
product: CC[C@H]1[C@@:2](C#N)([CH3:1])[CH2:3]1
bonds: broken C3-H4; formed C1-H4, C2-C3
reaction energy: 6.5 ± 0.6 kcal/mol

reactant: C=[C:1]([C:2]#N)[CH:3](C)CC
product: C=[C:1]=[C:3](C)CC.N#[CH:2]
bonds: broken C1-C2, C3-H4; formed C2-H4
reaction energy: 41.4 ± 0.6 kcal/mol

* * *

reactant: N1SOC2[CH:3]=[C:4]12.N[CH:1]=C=[C:2](N)F
product: N[C:1]#C[C@:2](N)(F)[C@H:3]1[C@@H]2OSN[C@@H:4]21
bonds: broken C1-H5; formed C2-C3, H5-C4
reaction energy: -62.9 ± 0.8 kcal/mol